Retro-[4+2] cycloaddition, calculated barrier and reaction energy (electronic energies, gas phase; products apart; closed-shell steps only; from a machine-learned potential)

(barrier, reaction energy; kcal/mol)
F/C=C1\OCN=C(Br)O1>>C=NC(=O)Br.O=C=CF  34.8 ± 0.7  +20.4 ± 0.7
NC1=C=CNCO1>>C=O.N=CC#CN  29.6 ± 0.5  +15.3 ± 0.5
CC1=NCC(N)CO1>>C=CN.C=NC(C)=O  54.6 ± 0.6  +27.4 ± 0.6
CC1=CCCC(Br)C1=O>>C=CBr.C=CC(C)=C=O  77.4 ± 0.6  +55.2 ± 0.6
CC(F)C1=CCCOC1(O)O>>C=CC(=C(O)O)C(C)F.C=O  90.5 ± 0.8  +36.1 ± 0.8
N[C@H]1C[C@@H]2OCOC2=CO1>>C=CN.O=CC1=COCO1  44.7 ± 0.7  +27.6 ± 0.7
CC1=C(F)OC(C)NC1>>C=C(C)C(=O)F.CC=N  25.2 ± 0.6  +7.4 ± 0.6
ClC1=NC(Br)=C=NC1>>C=NC#CBr.N#CCl  44.2 ± 0.6  +12.8 ± 0.6
CCSC1(C)C=C(Cl)OPC1>>C=P.CCS/C(C)=C\C(=O)Cl  52.2 ± 0.8  +31.9 ± 0.8
C1=C2COCC1CO2>>C=C1C=CCO1.C=O  20.5 ± 0.3  -24.0 ± 0.3